Partners for NCc1ccc(F)cc1: lowest computed barriers found (electronic energies, gas phase; relative to the pair in contact; products in contact; machine-learned potential, ±0.8 kcal/mol)

| partner | products | barrier (kcal/mol) | reaction energy (kcal/mol) |
|---|---|---|---|
| ammonium | N.[NH3+]Cc1ccc(F)cc1 | 0.4 | -3.8 |
| methoxide | CO.NCc1c[c-]c(F)cc1 | 2.2 | -0.1 |
| nitronium | NCC1=C[C@H]2O[N+](=O)[C@@H]1C=C2F | 11.1 | -2.4 |
| acetylium | CC1=[O+][C@@]2(F)C=C[C@]1(CN)C=C2 | 19.4 | 16.6 |
| chloride | NCc1ccc(Cl)cc1.[F-] | 48.6 | 21.1 |